Easiest reactions found, calculated (gas phase, electronic energies; products apart)

{"reactant": "CC(O)(Cl)C1=CCCSC1", "reactions_kj_mol": [{"product": "CC(=O)C1=CCCSC1.Cl", "reaction_energy": 20, "barrier": 115, "error": 3, "type": "loss of hydrogen chloride"}, {"product": "C=C(O)C1=CCCSC1.Cl", "reaction_energy": 72, "barrier": 150, "error": 3, "type": "loss of hydrogen chloride"}, {"product": "C=C/C=C(\\CS)C(C)(O)Cl", "reaction_energy": 73, "barrier": 319, "error": 3}, {"product": "C.O=C(Cl)C1=CCCSC1", "reaction_energy": 15, "barrier": 349, "error": 9, "type": "loss of methane"}]}